Computed reactions and their energies (gas phase, electronic energies; products apart; closed-shell steps only)

COC(=O)c1cc[c:1](C[C:3](C)=[O:4])[nH:2]1>>COC(=O)C1=[N:2][C@@:1]2(C=C1)C[C@@:3]2(C)[OH:4]
broken N2-H5; formed C1-C3, O4-H5
ΔE 156 ± 4 kJ/mol

COC(=O)c1ccc(CC([CH3:1])=[O:2])[nH]1>>COC(=O)c1ccc(CC(=[CH2:1])[OH:2])[nH]1
broken C1-H3; formed O2-H3
ΔE 46 ± 4 kJ/mol

CC(=O)[NH:2][c:1]1ccc(S)[nH]1>>C/C([O-])=[N:2]/[CH:1]1C=CC(S)=[NH+]1
broken N2-H3; formed C1-H3
ΔE 199 ± 3 kJ/mol

C[C:2](=O)[NH:1]c1ccc(S)[nH]1>>C[CH:2]([O-])/[N:1]=C1\C=CC(S)=[NH+]1
broken N1-H3; formed C2-H3
ΔE 302 ± 9 kJ/mol

O=[C:2]([NH:1]c1ccc(S)[nH]1)[CH3:3]>>O=[C:2]=[N:1]c1ccc(S)[nH]1.[CH4:3]
broken N1-H4, C2-C3; formed C3-H4
ΔE 75 ± 3 kJ/mol